Computed reactions, easiest found (electronic energies, gas phase; reactants and products apart; closed-shell steps only)

**C=P.C[Si](C)(C)c1ccco1**
- C[Si](C)(C)[C@@]12C=C[C@@H](CP1)O2: barrier 39 ± 3 kJ/mol; ΔE = -75 ± 3 kJ/mol
- C=PC1([Si](C)(C)C)C=CCO1: barrier 154 ± 3 kJ/mol; ΔE = -11 ± 3 kJ/mol
- C=P[C@@H]1C=CO[C@H]1[Si](C)(C)C: barrier 178 ± 3 kJ/mol; ΔE = -14 ± 3 kJ/mol

**C[C@@H]1C=NC[Si@@H]1N**
- C.N[SiH]1C=CN=C1: barrier 316 ± 2 kJ/mol; ΔE = +87 ± 2 kJ/mol
- C[C@@H]1[C]NC[Si@@H]1N: barrier 325 ± 2 kJ/mol; ΔE = +136 ± 2 kJ/mol

**O=CC(F)(F)F.c1cc[nH]c1**
- FC(F)(F)[C@@H]1O[C@H]2C=C[C@@H]1N2: barrier 66 ± 3 kJ/mol; ΔE = +11 ± 3 kJ/mol
- OC(n1cccc1)C(F)(F)F: barrier 171 ± 3 kJ/mol; ΔE = -76 ± 3 kJ/mol
- O=C(C1C=CCN1)C(F)(F)F: barrier 192 ± 3 kJ/mol; ΔE = -6 ± 3 kJ/mol
- FC(F)F.O=Cn1cccc1: barrier 311 ± 3 kJ/mol; ΔE = -61 ± 3 kJ/mol

**CBC.CCc1ccco1**
- CCC1(B(C)C)C=CCO1: barrier 125 ± 3 kJ/mol; ΔE = -39 ± 3 kJ/mol
- CB[C@@H]1OC(CC)=C[C@@H]1C: barrier 137 ± 3 kJ/mol; ΔE = -19 ± 3 kJ/mol
- CBCC1(CC)C=CCO1: barrier 201 ± 3 kJ/mol; ΔE = -6 ± 3 kJ/mol
- C=C/C=C(/CC)OB(C)C: barrier 206 ± 3 kJ/mol; ΔE = -171 ± 3 kJ/mol
- CC=C=C/C=C\[OH+][BH-](C)C: barrier 270 ± 3 kJ/mol; ΔE = +118 ± 3 kJ/mol

**COCCOC(=O)O**
- COCCO.O=C=O: barrier 180 ± 1 kJ/mol; ΔE = -8 ± 1 kJ/mol
- C=COC.O=C(O)O: barrier 218 ± 1 kJ/mol; ΔE = +42 ± 1 kJ/mol
- C=COC(=O)O.CO: barrier 312 ± 1 kJ/mol; ΔE = +68 ± 1 kJ/mol
- COC1COC1(O)O: barrier 392 ± 1 kJ/mol; ΔE = +105 ± 1 kJ/mol
- O=C(O)COCCO: barrier 406 ± 1 kJ/mol; ΔE = +16 ± 1 kJ/mol
- COC1COC1=O.O: barrier 408 ± 1 kJ/mol; ΔE = +112 ± 1 kJ/mol

**O=C(O)OCCc1ccccc1**
- C=Cc1ccccc1.O=C(O)O: barrier 211 ± 2 kJ/mol; ΔE = +59 ± 2 kJ/mol
- O=CCc1ccccc1.O[C]O: barrier 454 ± 2 kJ/mol; ΔE = +277 ± 2 kJ/mol

**C=O.C=[N+]=[N-]**
- C1CON=N1: barrier 41 ± 2 kJ/mol; ΔE = -66 ± 2 kJ/mol
- C1N=NCO1: barrier 66 ± 2 kJ/mol; ΔE = -116 ± 2 kJ/mol

**CCO.CSC=O**
- CCOC(O)SC: barrier 157 ± 2 kJ/mol; ΔE = -17 ± 2 kJ/mol
- CC(O)C=O.CS: barrier 303 ± 2 kJ/mol; ΔE = +16 ± 2 kJ/mol

**O=Cc1cccs1.O=[O+][O-]**
- O=CC1=C[C@@H]2OOO[C@@H]2S1: barrier 38 ± 7 kJ/mol; ΔE = -146 ± 7 kJ/mol
- O=C[C@@]12OOO[C@@H]1C=CS2: barrier 45 ± 7 kJ/mol; ΔE = -128 ± 7 kJ/mol
- O=C(OOO)c1cccs1: barrier 67 ± 9 kJ/mol; ΔE = -261 ± 3 kJ/mol

**CC(=O)O.O=Cc1ccc(F)cc1**
- CC(=O)OC(O)c1ccc(F)cc1: barrier 48 ± 4 kJ/mol; ΔE = -35 ± 4 kJ/mol
- C=C(O)OC(O)c1ccc(F)cc1: barrier 170 ± 4 kJ/mol; ΔE = +85 ± 4 kJ/mol
- CC(=O)OC1CC(C=O)=CC=C1F: barrier 237 ± 4 kJ/mol; ΔE = +70 ± 4 kJ/mol
- C=C(O)OC1CC(C=O)=CC=C1F: barrier 279 ± 4 kJ/mol; ΔE = +187 ± 4 kJ/mol

**CC(C)=NNO**
- CC(C)=N.N=O: barrier 177 ± 2 kJ/mol; ΔE = +57 ± 9 kJ/mol
- C=C(C)N=N.O: barrier 186 ± 2 kJ/mol; ΔE = -48 ± 2 kJ/mol
- CC(C)(O)N=N: barrier 227 ± 2 kJ/mol; ΔE = -139 ± 2 kJ/mol
- C=C(C)/N=N/O.[H][H]: barrier 240 ± 2 kJ/mol; ΔE = +89 ± 2 kJ/mol

**C=CPC(=O)OC**
- COC(=O)P1CC1: barrier 207 ± 9 kJ/mol; ΔE = -27 ± 2 kJ/mol
- C=C/P=C(/O)OC: barrier 220 ± 2 kJ/mol; ΔE = +81 ± 2 kJ/mol
- C=CP=C=O.CO: barrier 241 ± 2 kJ/mol; ΔE = +106 ± 2 kJ/mol
- C/C=P\C(=O)OC: barrier 283 ± 2 kJ/mol; ΔE = -4 ± 2 kJ/mol
- COC1OCC=P1: barrier 284 ± 2 kJ/mol; ΔE = +61 ± 2 kJ/mol